Computed reactions, easiest found (electronic energies, gas phase; relative to separate molecules; products apart, ions in contact; closed-shell steps only)

reactant: C=CC(F)(CC)OC#N
product: CC/C(F)=C/CN=C=O
reaction energy: -0.89 ± 0.03 eV
barrier: 0.88 ± 0.03 eV

reactant: C=CC(F)(CC)OC#N
product: C=C/C(F)=C/C.N=C=O
reaction energy: -0.30 ± 0.03 eV
barrier: 1.45 ± 0.03 eV

reactant: C=CC(F)(CC)OC#N
product: C=C/C(F)=C\C.N=C=O
reaction energy: -0.24 ± 0.03 eV
barrier: 1.46 ± 0.03 eV

reactant: C=CC(F)(CC)OC#N
product: C=C=C(F)CC.N=C=O
reaction energy: +0.52 ± 0.03 eV
barrier: 2.08 ± 0.03 eV

reactant: C=CC(F)(CC)OC#N
product: CC[C@@]1(F)C[C@@H]1N=C=O
reaction energy: -0.48 ± 0.03 eV
barrier: 2.35 ± 0.03 eV

reactant: C=CC(F)(CC)OC#N
product: C=C/C(=C\C)OC#N.F
reaction energy: +0.68 ± 0.03 eV
barrier: 2.93 ± 0.03 eV

reactant: C[C@@H]1NC[C@H](S)[C@H]1F
product: C/C=N/CC(S)CF
reaction energy: +0.40 ± 0.02 eV
barrier: 3.18 ± 0.03 eV

reactant: C[C@@H]1NC[C@H](S)[C@H]1F
product: CN[C@@H](C)[C@H](F)C=S
reaction energy: +0.87 ± 0.02 eV
barrier: 3.26 ± 0.03 eV

reactant: C[C@@H]1NC[C@H](S)[C@H]1F
product: CC(CF)NCC=S
reaction energy: +0.86 ± 0.02 eV
barrier: 3.67 ± 0.09 eV

reactant: C/N=C(\F)CS.F/C(Cl)=C(/S)Cl
product: C[N+]#CCS.F.F/C(Cl)=C(/[S-])Cl
reaction energy: +0.73 ± 0.04 eV
barrier: 1.05 ± 0.04 eV

reactant: C/N=C(\F)CS.F/C(Cl)=C(/S)Cl
product: CN([C@@H](F)CS)[C@](F)(Cl)C(=S)Cl
reaction energy: -0.77 ± 0.04 eV
barrier: 1.46 ± 0.04 eV

reactant: C/N=C(\F)CS.F/C(Cl)=C(/S)Cl
product: C=N[C@@](F)(CS)[C@](F)(Cl)[C@@H](S)Cl
reaction energy: -0.88 ± 0.04 eV
barrier: 1.83 ± 0.04 eV

reactant: CC[C@@H](N)[C@H](C)NC
product: C=CC(N)CC.CN
reaction energy: +0.88 ± 0.02 eV
barrier: 3.06 ± 0.02 eV

reactant: CC[C@@H](N)[C@H](C)NC
product: C/C=C(\N)CC.CN
reaction energy: +0.57 ± 0.02 eV
barrier: 3.17 ± 0.02 eV

reactant: CC[C@@H](N)[C@H](C)NC
product: CC/C=C(/C)NC.N
reaction energy: +0.46 ± 0.02 eV
barrier: 3.26 ± 0.02 eV

reactant: CC[C@@H](N)[C@H](C)NC
product: C/C=C/C(C)NC.N
reaction energy: +0.63 ± 0.02 eV
barrier: 3.37 ± 0.02 eV

reactant: CC[C@@H](N)[C@H](C)NC
product: C.CC/C(N)=C\NC
reaction energy: +0.71 ± 0.02 eV
barrier: 4.60 ± 0.02 eV

reactant: CC(C)C(C)(C)C(C)O
product: C=CC(C)(C)C(C)C.O
reaction energy: +0.56 ± 0.02 eV
barrier: 2.92 ± 0.02 eV

reactant: CC(C)C(C)(C)C(C)O
product: C.CC(C)C(C)(C)C=O
reaction energy: +0.35 ± 0.02 eV
barrier: 3.84 ± 0.02 eV

reactant: CC(C)C(C)(C)C(C)O
product: CC(C)C(C)C(C)(C)O
reaction energy: -0.05 ± 0.02 eV
barrier: 4.29 ± 0.02 eV

reactant: CC(C)C(C)(C)C(C)O
product: C=CO.CC(C)C(C)C
reaction energy: +0.92 ± 0.02 eV
barrier: 4.75 ± 0.02 eV

reactant: N=C(F)C#CS.N=CC1(Cl)CO1
product: N=C(F)C(=C=S)[C@@H](N)[C@]1(Cl)CO1
reaction energy: -1.78 ± 0.04 eV
barrier: 0.06 ± 0.04 eV

reactant: N=C(F)C#CS.N=CC1(Cl)CO1
product: N=C(F)C(=C=S)NCC1(Cl)CO1
reaction energy: -1.47 ± 0.04 eV
barrier: 0.86 ± 0.04 eV

reactant: C#CCC1CS1.CC1=C(Cl)PN1
product: C=C(CC1CS1)C1(Cl)[PH]2=NC21C
reaction energy: -1.81 ± 0.04 eV
barrier: 1.27 ± 0.04 eV

reactant: C#CCC1CS1.CC1=C(Cl)PN1
product: C[C@@]1(C=C=C[C@@H]2CS2)NP[C@H]1Cl
reaction energy: -1.09 ± 0.04 eV
barrier: 1.47 ± 0.04 eV

reactant: C#CCC1CS1.CC1=C(Cl)PN1
product: C=C1NP[C@@]1(Cl)/C=C/C[C@@H]1CS1
reaction energy: -1.58 ± 0.04 eV
barrier: 1.59 ± 0.04 eV

reactant: C[C@@](F)(Br)[C@](O)(ON)[C@@H]1C=N1
product: C[C@@](F)(Br)[C@@](O)(CC#N)ON
reaction energy: -1.85 ± 0.03 eV
barrier: 2.01 ± 0.09 eV

reactant: C[C@@](F)(Br)[C@](O)(ON)[C@@H]1C=N1
product: C[C@@](F)(Br)[C@@]1(ON)O[C@@H]2N[C@@H]21
reaction energy: +0.31 ± 0.03 eV
barrier: 2.25 ± 0.03 eV

reactant: C[C@@](F)(Br)[C@](O)(ON)[C@@H]1C=N1
product: Br.C=C(F)[C@](O)(ON)[C@@H]1C=N1
reaction energy: +1.03 ± 0.03 eV
barrier: 2.31 ± 0.03 eV

reactant: C[C@@](F)(Br)[C@](O)(ON)[C@@H]1C=N1
product: C[C@@](F)(Br)C(=O)[C@@H]1C=N1.NO
reaction energy: +0.54 ± 0.03 eV
barrier: 2.47 ± 0.03 eV

reactant: C[C@@](F)(Br)[C@](O)(ON)[C@@H]1C=N1
product: CC(F)Br.NOC(=O)C1C=N1
reaction energy: +0.06 ± 0.03 eV
barrier: 3.49 ± 0.03 eV

reactant: CO[C@@H](F)[C@@H](C)CSC
product: CO/C=C(\C)CSC.F
reaction energy: +0.87 ± 0.03 eV
barrier: 2.30 ± 0.03 eV

reactant: CO[C@@H](F)[C@@H](C)CSC
product: C.C/C=C/SC.O=CF
reaction energy: +0.77 ± 0.03 eV
barrier: 3.76 ± 0.03 eV

reactant: CO[C@@H](F)[C@@H](C)CSC
product: COC(F)C(C)(C)SC
reaction energy: -0.06 ± 0.03 eV
barrier: 4.10 ± 0.03 eV

reactant: CO[C@@H](F)[C@@H](C)CSC
product: CO.C[C@H]1CSC[C@H]1F
reaction energy: +0.22 ± 0.03 eV
barrier: 4.45 ± 0.09 eV

reactant: C[C@@H](O)N[C@@](C)(N)F
product: CC(=N)NC(C)O.F
reaction energy: +0.25 ± 0.02 eV
barrier: 1.37 ± 0.02 eV

reactant: C[C@@H](O)N[C@@](C)(N)F
product: C=C(N)NC(C)O.F
reaction energy: +0.91 ± 0.02 eV
barrier: 1.42 ± 0.02 eV

reactant: C[C@@H](O)N[C@@](C)(N)F
product: C/C=N/C(C)(N)F.O
reaction energy: +0.56 ± 0.02 eV
barrier: 2.56 ± 0.02 eV

reactant: C[C@@H](O)N[C@@](C)(N)F
product: C=C(N)F.CC(N)O
reaction energy: +1.26 ± 0.02 eV
barrier: 3.38 ± 0.02 eV

reactant: C=NC(C)(C)[C@@H]1O[C@@H]2O[C@@H]21
product: C=NC(C)(C)/C=C\OC=O
reaction energy: -1.79 ± 0.03 eV
barrier: 1.96 ± 0.03 eV

reactant: CC1BCN1
product: CC1=[NH+]C[BH2-]1
reaction energy: -0.33 ± 0.02 eV
barrier: 0.30 ± 0.02 eV

reactant: CC1BCN1
product: CC1[BH2-]C=[NH+]1
reaction energy: -0.06 ± 0.02 eV
barrier: 0.48 ± 0.02 eV

reactant: CC1BCN1
product: [BH2-]1CC=[NH+]C1
reaction energy: -0.47 ± 0.02 eV
barrier: 0.90 ± 0.02 eV